Loss of hydrogen cyanide, calculated (gas phase, no zero-point energy; products apart; closed-shell steps only; from a machine-learned potential)

barrier, reaction energy in kcal/mol
C=NOC(C)(NCC)SC → C#N.CCNC(C)(O)SC: 61.4 ± 2.1, -26.5 ± 0.7
CC/C(=C(/C)C=N)C(C)C → C#N.C/C=C(/CC)C(C)C: 101.6 ± 0.7, 13.1 ± 0.7
CC(C)OC(N)C=N → C#N.CC(C)OCN: 98.4 ± 2.1, 10.0 ± 0.6
CC1=C(C=N)CC1 → C#N.CC1=CCC1: 106.0 ± 2.1, 14.9 ± 0.5
C=NC1(O)CC(C)=C1O → C#N.CC1CC(O)=C1O: 49.4 ± 0.7, 7.1 ± 0.6
C=NCC(F)C#N → C#N.C=N/C=C\F: 88.3 ± 2.1, 26.4 ± 0.5